Easiest reactions found, calculated (electronic energies, gas phase; reactants and products apart; closed-shell steps only; machine-learned potential)

Start: C=C(CF)N(C)CC=O

| product | barrier (kcal/mol) | reaction energy (kcal/mol) | kind |
|---|---|---|---|
| C/C(CF)=[N+](C)\C=C/[O-] | 37.7 ± 0.7 | 10.5 ± 0.7 | [1,4] hydrogen shift |
| CN1CC(O)C/C1=C\F | 38.8 ± 0.7 | -10.5 ± 0.6 |  |
| C=COC/C(CF)=N\C | 55.1 ± 0.7 | 10.4 ± 0.6 | [3,3] sigmatropic shift |
| CN1CCOC/C1=C\F | 66.1 ± 0.6 | -0.3 ± 0.6 |  |
| CN1CCOC/C1=C/F | 68.0 ± 0.7 | 0.4 ± 0.6 |  |

* * *

Start: C=C(C(=O)O)C(F)C1CC1

| product | barrier (kcal/mol) | reaction energy (kcal/mol) | kind |
|---|---|---|---|
| O=C(O)[C@@]12CCC[C@@H]1[C@@H]2F | 66.2 ± 2.1 | -15.6 ± 0.7 |  |
| C[C@@]1([C@H](F)C2CC2)OC1=O | 66.9 ± 0.7 | 24.1 ± 0.7 |  |
| C=C(C=C1CC1)C(=O)O.F | 72.2 ± 0.7 | 23.0 ± 0.7 | loss of hydrogen fluoride |
| C=CC(F)C1CC1.O=C=O | 72.5 ± 0.7 | -2.1 ± 0.7 | loss of carbon dioxide |

* * *

Start: CC/C=C(\C)CB(CP)NC

| product | barrier (kcal/mol) | reaction energy (kcal/mol) | kind |
|---|---|---|---|
| C=C(C)C(CC)B(CP)NC | 38.8 ± 0.8 | 4.0 ± 0.8 | [1,3] shift of a group |
| C=P.CC/C=C(\C)CBNC | 54.0 ± 0.8 | 34.9 ± 0.8 |  |
| C.C=CC(=C)CB(CP)NC | 80.8 ± 2.1 | 17.9 ± 0.8 | loss of methane |
| CC[C@@H]1[C@@H](C)[C@H]1B(CP)NC | 81.6 ± 2.2 | 7.2 ± 0.8 |  |
| CC[C@@H]1[C@@H](C)CB(CP)N1C | 84.9 ± 0.8 | -11.9 ± 0.8 |  |

* * *

Start: CC(C)[SiH]1CC1

| product | barrier (kcal/mol) | reaction energy (kcal/mol) | kind |
|---|---|---|---|
| C=C[SiH2]C(C)C | 62.0 ± 0.5 | -7.8 ± 0.4 |  |
| C=[Si](C)C(C)C | 66.3 ± 2.1 | -1.0 ± 0.4 |  |
| C/C=[SiH]/C(C)C | 69.2 ± 0.4 | 10.6 ± 0.4 |  |
| CC[SiH]=C(C)C | 72.4 ± 2.0 | 9.3 ± 0.4 |  |

* * *

Start: CCC1=C(CF)CN1

| product | barrier (kcal/mol) | reaction energy (kcal/mol) | kind |
|---|---|---|---|
| C=C(CF)C(=N)CC | 30.3 ± 0.6 | -19.0 ± 0.6 | ring opening |
| C=C1CN/C1=C/C.F | 43.8 ± 0.6 | 8.9 ± 0.6 | loss of hydrogen fluoride |
| C/C=C1/[NH2+]C[C-]1CF | 78.0 ± 0.6 | 45.7 ± 0.6 | [1,3] hydrogen shift |

* * *

Start: C/C=C(C)\N=C\C(N)CC

| product | barrier (kcal/mol) | reaction energy (kcal/mol) | kind |
|---|---|---|---|
| C=C/C(C)=N\CC(N)CC | 38.0 ± 0.7 | 2.1 ± 0.7 | [1,5] hydrogen shift |
| CC[C@@H](N)[C@@H]1N=C(C)[C@@H]1C | 41.5 ± 0.7 | 3.2 ± 0.7 | ring closure (ring of 4) |
| C/C=C(/C)N/C=C(/N)CC | 70.5 ± 0.7 | 1.4 ± 0.7 | [1,3] hydrogen shift |

* * *

Start: C#CC1(C)CO1.CN1N2CSCN12

| product | barrier (kcal/mol) | reaction energy (kcal/mol) | kind |
|---|---|---|---|
| C=C(CN1N2CSCN21)C1(C)CO1 | 76.7 ± 2.2 | -39.5 ± 0.9 | addition |

* * *

Start: C=C=CC1C=C1.CC(O)(Cl)CS

| product | barrier (kcal/mol) | reaction energy (kcal/mol) | kind |
|---|---|---|---|
| C=C=C[C@@H]1C[C@H]1SC[C@@](C)(O)Cl | 45.0 ± 2.2 | -48.8 ± 0.8 | addition |
| C=C=C[C@@H]1C[C@H]1O[C@](C)(Cl)CS | 47.0 ± 0.8 | -37.2 ± 0.8 | addition |

* * *

Start: C[C@@H]1CCO[C@]1(C)S

| product | barrier (kcal/mol) | reaction energy (kcal/mol) | kind |
|---|---|---|---|
| CC(=S)C(C)CCO | 35.0 ± 0.6 | 8.8 ± 0.6 |  |
| C=C(S)C(C)CCO | 70.8 ± 0.6 | 14.4 ± 0.6 |  |
| CCCCOC(C)=S | 73.4 ± 0.6 | 2.9 ± 0.6 |  |
| C/C(S)=C(\C)CCO | 82.4 ± 0.6 | 12.3 ± 0.6 |  |
| C=C[C@@H](C)[C@](C)(O)S | 89.4 ± 0.6 | 11.2 ± 0.6 |  |
| C[C-]([SH2+])C(C)CC=O | 90.3 ± 0.6 | 70.4 ± 0.6 |  |

* * *

Start: CC1(C)NC1S.OC1CS[SiH2]1

| product | barrier (kcal/mol) | reaction energy (kcal/mol) | kind |
|---|---|---|---|
| CC(C)[C@@H](S)N[Si@@H]1SC[C@H]1O | 40.5 ± 0.8 | -57.6 ± 0.8 |  |

* * *

Start: CC[C@@](C)(OCCl)[C@@H](C)Cl

| product | barrier (kcal/mol) | reaction energy (kcal/mol) | kind |
|---|---|---|---|
| C=C(CC)C(C)Cl.C=O.Cl | 57.3 ± 0.7 | 31.9 ± 0.7 |  |

* * *

Start: C[SiH2]OC(N)CO

| product | barrier (kcal/mol) | reaction energy (kcal/mol) | kind |
|---|---|---|---|
| C[Si@@H]1OC[C@H](N)O1.[H][H] | 42.0 ± 0.5 | -13.3 ± 0.5 | loss of hydrogen |
| C[SiH2]O.N=CCO | 47.2 ± 0.5 | 14.2 ± 0.5 |  |
| C[SiH2]O.N/C=C/O | 55.7 ± 0.5 | 19.5 ± 0.5 |  |
| C=C(N)O[SiH2]C.O | 84.0 ± 0.5 | 8.6 ± 0.5 | loss of water |
| C[C@@H](N)O[Si@@H](C)O | 87.8 ± 0.5 | -47.3 ± 0.5 |  |
| C=O.C[SiH2]OCN | 108.0 ± 0.5 | 23.7 ± 0.5 | loss of formaldehyde |